Calculated start, saddle point and product (gas phase, no zero-point energy; ±3 kJ/mol)

C=C(C)CC(=O)Cl.CC#[O+] → C=C(C)CC#[O+].CC(=O)Cl (halogen transfer)

Reactant (Å):
C -0.57 0.67 1.02
C -0.38 0.28 -0.40
O 0.36 0.80 -1.19
Cl -1.34 -1.11 -0.92
C 0.17 -0.24 1.98
C -0.31 -0.15 3.40
C 1.17 -1.03 1.59
H -1.64 0.64 1.24
H -0.22 1.70 1.14
H 0.30 -0.77 4.05
H -1.35 -0.47 3.47
H -0.26 0.88 3.76
H 1.52 -1.08 0.57
H 1.69 -1.66 2.31
C -0.14 0.56 -3.94
C 0.89 -0.20 -3.28
O 1.74 -0.85 -2.95
H 0.03 1.61 -3.71
H -0.07 0.35 -5.00
H -1.09 0.24 -3.52

Transition state (Å), 30 kJ/mol above it:
C -0.11 1.14 1.20
C 0.33 1.12 -0.21
O 1.13 1.55 -0.90
Cl -1.03 -0.16 -1.19
C 0.49 -0.01 2.00
C 0.04 -0.01 3.43
C 1.33 -0.90 1.48
H -1.19 1.11 1.23
H 0.24 2.10 1.60
H 0.50 -0.83 3.97
H -1.04 -0.12 3.50
H 0.31 0.92 3.92
H 1.66 -0.87 0.45
H 1.74 -1.68 2.10
C -1.08 -0.55 -4.06
C 0.04 -0.46 -3.12
O 1.17 -0.48 -2.97
H -1.63 0.38 -4.02
H -0.66 -0.73 -5.05
H -1.73 -1.36 -3.75

Product (Å), at -13 kJ/mol:
C 0.45 1.36 0.87
C 1.17 1.72 -0.32
O 1.81 2.06 -1.16
Cl -2.57 0.26 -0.84
C 0.96 0.05 1.46
C 0.50 -0.17 2.87
C 1.73 -0.79 0.77
H -0.61 1.31 0.60
H 0.60 2.20 1.56
H 0.88 -1.12 3.24
H -0.59 -0.18 2.92
H 0.85 0.63 3.53
H 2.03 -0.62 -0.25
H 2.07 -1.71 1.23
C -1.74 -1.05 -3.09
C -1.28 -0.20 -1.97
O -0.16 0.19 -1.77
H -2.46 -0.49 -3.68
H -0.89 -1.35 -3.70
H -2.26 -1.93 -2.69

Bond lengths, start to saddle to product (Å; atoms in order): C2-Cl4 1.77, 2.11, 4.05; Cl4-C16 3.37, 2.23, 1.77


Nc1ccc(CC(=O)Cl)cc1.O=N[O-] → Nc1ccc(CC(=O)ON=O)cc1.[Cl-] (substitution at carbon)

Reactant (Å):
C 0.97 0.39 1.64
C 2.30 0.97 1.23
O 2.83 0.97 0.18
Cl 3.16 1.67 2.67
C 0.25 -0.27 0.51
C 0.69 -1.47 -0.04
C 0.01 -2.08 -1.10
C -1.13 -1.48 -1.63
N -1.85 -2.11 -2.66
C -1.58 -0.28 -1.08
C -0.89 0.32 -0.03
H 1.18 -0.30 2.46
H 0.39 1.23 2.03
H 1.58 -1.94 0.35
H 0.37 -3.01 -1.51
H -2.38 -1.45 -3.21
H -1.25 -2.65 -3.27
H -2.46 0.20 -1.49
H -1.23 1.26 0.39
O 0.56 3.33 0.76
N -0.48 3.71 1.34
O -1.05 2.84 2.07

Transition state (Å), 20 kJ/mol above it:
C 0.91 0.30 1.71
C 2.05 1.17 1.22
O 2.92 0.81 0.47
Cl 2.72 2.07 2.89
C 0.14 -0.29 0.56
C 0.62 -1.40 -0.13
C -0.08 -1.94 -1.20
C -1.28 -1.37 -1.62
N -2.02 -1.94 -2.68
C -1.77 -0.25 -0.93
C -1.06 0.27 0.14
H 1.39 -0.49 2.29
H 0.27 0.88 2.36
H 1.56 -1.84 0.16
H 0.30 -2.81 -1.73
H -2.58 -1.25 -3.16
H -1.43 -2.40 -3.35
H -2.70 0.20 -1.25
H -1.44 1.15 0.65
O 1.32 2.58 0.45
N 0.36 3.36 0.87
O -0.22 3.03 1.89

Product (Å), at -34 kJ/mol:
C 1.62 0.38 1.13
C 2.70 0.87 0.20
O 3.51 0.12 -0.29
Cl -0.20 2.75 3.09
C 0.44 -0.22 0.38
C 0.62 -1.13 -0.66
C -0.47 -1.69 -1.32
C -1.77 -1.35 -0.94
N -2.88 -1.95 -1.57
C -1.95 -0.44 0.10
C -0.86 0.12 0.75
H 2.09 -0.40 1.72
H 1.26 1.15 1.82
H 1.63 -1.39 -0.96
H -0.31 -2.40 -2.12
H -3.70 -1.38 -1.52
H -2.69 -2.20 -2.53
H -2.95 -0.16 0.40
H -1.00 0.84 1.56
O 2.80 2.18 -0.07
N 1.56 3.28 0.24
O 0.53 2.84 0.21

Changing bonds at start, saddle and product (Å; atoms numbered as listed): C2-Cl4 1.82, 2.01, 4.51; C2-O20 2.97, 1.77, 1.34


CCC/C(=C(/F)Cl)C(N)O → CCC/C(C=O)=C(/F)Cl.N (loss of ammonia)

Reactant (Å):
C 1.44 -2.48 -0.70
C 0.23 -1.56 -0.62
C 0.65 -0.10 -0.42
C -0.52 0.82 -0.27
C -1.17 1.32 -1.32
F -2.22 2.13 -1.21
Cl -0.78 1.02 -2.96
C -0.96 1.22 1.12
N -0.09 2.17 1.78
O -0.99 0.04 1.89
H 2.01 -2.45 0.23
H 1.14 -3.51 -0.87
H 2.10 -2.18 -1.51
H -0.35 -1.63 -1.54
H -0.42 -1.85 0.20
H 1.26 -0.04 0.49
H 1.27 0.21 -1.25
H -1.95 1.68 1.08
H -0.22 3.10 1.40
H 0.88 1.92 1.63
H -1.02 0.32 2.80

Transition state (Å), 169 kJ/mol above it:
C 1.32 -2.58 -0.57
C 0.16 -1.60 -0.58
C 0.64 -0.15 -0.44
C -0.49 0.83 -0.37
C -1.02 1.38 -1.46
F -2.04 2.24 -1.42
Cl -0.53 1.08 -3.07
C -1.09 1.12 0.98
N -0.09 1.99 1.83
O -1.12 0.08 1.84
H 1.88 -2.50 0.36
H 0.97 -3.60 -0.67
H 2.01 -2.38 -1.39
H -0.40 -1.69 -1.52
H -0.53 -1.80 0.24
H 1.22 -0.08 0.49
H 1.31 0.10 -1.26
H -2.00 1.71 0.89
H -0.46 2.86 2.19
H 0.82 2.13 1.41
H -0.26 1.00 2.45

Product (Å), at 14 kJ/mol:
C 1.05 -2.86 -0.73
C -0.08 -1.84 -0.72
C 0.44 -0.43 -0.43
C -0.66 0.58 -0.37
C -1.02 1.34 -1.41
F -2.00 2.23 -1.34
Cl -0.29 1.33 -2.95
C -1.40 0.73 0.90
N 0.58 2.82 1.92
O -1.16 0.06 1.87
H 1.56 -2.88 0.23
H 0.67 -3.87 -0.92
H 1.78 -2.62 -1.49
H -0.60 -1.84 -1.68
H -0.82 -2.11 0.04
H 0.94 -0.43 0.54
H 1.17 -0.15 -1.19
H -2.19 1.50 0.92
H 0.26 3.63 2.43
H 1.57 2.94 1.78
H 0.47 2.03 2.54

Bond lengths, start to saddle to product (Å; atoms in order): C8-N9 1.45, 1.57, 3.05; O10-H21 0.96, 1.40, 2.64; N9-H21 2.31, 1.18, 1.01